Easiest reactions found, calculated (gas phase, electronic energies; reactants and products apart)

# CO.O=C(F)CF

| product | reaction energy (kcal/mol) | barrier (kcal/mol) | kind |
|---|---|---|---|
| COC(=O)CF.F | -11.0 ± 0.5 | 27.3 ± 0.5 |  |
| COC(O)(F)CF | -12.2 ± 0.5 | 33.5 ± 0.5 | addition |
| F.O=C(CO)CF | -3.0 ± 0.5 | 66.8 ± 0.5 |  |

# Cc1ccc(C(O)Cl)cc1

| product | reaction energy (kcal/mol) | barrier (kcal/mol) | kind |
|---|---|---|---|
| Cc1ccc(C=O)cc1.Cl | 6.1 ± 0.7 | 25.0 ± 0.7 | loss of hydrogen chloride |

# C1CC2=C(O1)SCN2

| product | reaction energy (kcal/mol) | barrier (kcal/mol) | kind |
|---|---|---|---|
| O=C1SCNC12CC2 | -16.6 ± 0.6 | 41.4 ± 2.1 | [1,3] shift of a group |